[R]CCBr with chloride (substitution at carbon): computed barriers against R (gas phase, electronic energies; relative to the pair in contact; lowest routes found; from a machine-learned potential)

R = 4-cyanophenyl: N#Cc1ccc(CCBr)cc1.[Cl-] → N#Cc1ccc(CCCl)cc1.[Br-]

barrier, kcal/mol
C#CCCCBr.[Cl-] → C#CCCCCl.[Br-]: 12.5 ± 0.5
CCBr.[Cl-] → CCCl.[Br-]: 12.7 ± 0.4
[Cl-].[SiH3]CCBr → [Br-].[SiH3]CCCl: 12.9 ± 0.4
C=CCCBr.[Cl-] → C=CCCCl.[Br-]: 13.1 ± 0.5
O=C(O)CCCBr.[Cl-] → O=C(O)CCCCl.[Br-]: 13.2 ± 0.6
COC(=O)CCBr.[Cl-] → COC(=O)CCCl.[Br-]: 13.4 ± 0.6
O=CCCBr.[Cl-] → O=CCCCl.[Br-]: 13.7 ± 0.5
COc1ccc(CCBr)cc1.[Cl-] → COc1ccc(CCCl)cc1.[Br-]: 13.9 ± 0.9
NCCBr.[Cl-] → NCCCl.[Br-]: 14.0 ± 0.5
BrCCc1ccccc1.[Cl-] → ClCCc1ccccc1.[Br-]: 14.2 ± 0.8
OCCCBr.[Cl-] → OCCCCl.[Br-]: 14.3 ± 0.5
Nc1ccc(CCBr)cc1.[Cl-] → Nc1ccc(CCCl)cc1.[Br-]: 14.3 ± 0.8
BrCCc1cccs1.[Cl-] → ClCCc1cccs1.[Br-]: 14.4 ± 0.7
N#Cc1ccc(CCBr)cc1.[Cl-] → N#Cc1ccc(CCCl)cc1.[Br-]: 14.6 ± 0.9
C#CCCBr.[Cl-] → C#CCCCl.[Br-]: 14.7 ± 0.5
CC(=O)CCBr.[Cl-] → CC(=O)CCCl.[Br-]: 15.4 ± 0.5
OCCBr.[Cl-] → OCCCl.[Br-]: 17.6 ± 0.5